Calculated barriers (gas phase, electronic energies; relative to separate molecules)

product, barrier (kJ/mol)

CCC(C[SiH3])SC(C)=S
CC(=S)S.CC/C=C/[SiH3]	181 ± 3
C=C(S)SC(CC)C[SiH3]	248 ± 3  ([1,3] hydrogen shift)
CC=S.CCC(=S)C[SiH3]	270 ± 3
C/C=C/C[SiH3].CC(=S)S	278 ± 3
C=C=S.CCC(S)C[SiH3]	322 ± 3


CC(N)(O)C1=C(P)C1
CC([NH3+])(O)C1=C([PH-])C1	138 ± 2  ([1,5] hydrogen shift)
CC(=O)C1=C(P)C1.N	171 ± 2  (loss of ammonia)
C/C(N)=C1/CC1=P.O	186 ± 2  (loss of water)
CC(=N)C1=C(P)C1.O	210 ± 2  (loss of water)


C=COC(N)(CC)N=C
CC/C(N)=N/CCC=O	107 ± 3  ([3,3] sigmatropic shift)
C=NC(=N)CC.CC=O	128 ± 3  (loss of acetaldehyde)
C=N/C(N)=C/C.CC=O	165 ± 3  (loss of acetaldehyde)
C=C=O.CC/C(N)=N/C	165 ± 3  (loss of ketene)
C=COC(=N)CC.C=N	252 ± 3


C1=NCP1.C[Si](C)(C)N
C=NCPN[Si](C)(C)C	163 ± 3
C[Si](C)(C)NC1NCP1	190 ± 3  (addition)


N[C@@H]1C[C@@H]1[C@@H](N)F
F.N=CC/C=C/N	140 ± 2  (loss of hydrogen fluoride)
F.N=C[C@H]1C[C@H]1N	146 ± 2  (loss of hydrogen fluoride)
F.NC1CC=CN1	247 ± 2  (loss of hydrogen fluoride)
N[C@@H]1C[C@@H](N)C1F	248 ± 2
C=C(CN)C(N)F	281 ± 2
N[C@@H]1C[C-]1[C@@H]([NH3+])F	331 ± 2  ([1,3] hydrogen shift)
CC(N)/C=C(/N)F	354 ± 9


C=N[C@@]1(ON)[C@H](N)O[C@@]1(C)S
C=N[C@](ON)(C(C)=S)[C@H](N)O	145 ± 3
C=N[C@](C=N)(ON)[C@@](C)(O)S	262 ± 3